Computed reactions, easiest found (gas phase, electronic energies; reactants and products apart; closed-shell steps only; from a machine-learned potential)

Reactions of C=C1NNC1O.S=C(Br)N1CN1

| product | barrier (kcal/mol) | reaction energy (kcal/mol) |
|---|---|---|
| O[C@H]1NN=C1C[C@](S)(Br)N1CN1 | 7.0 ± 0.9 | -29.5 ± 0.8 |

Reactions of C=CCC(=O)Cl.O=C=CCCF

| product | barrier (kcal/mol) | reaction energy (kcal/mol) |
|---|---|---|
| CC(CC(=O)Cl)C(=O)/C=C/CF | 38.0 ± 0.8 | -32.3 ± 0.8 |
| CC(CC(=O)Cl)OC#CCCF | 43.7 ± 0.8 | 9.9 ± 0.8 |
| C=CCC(O)(Cl)OC#CCCF | 46.0 ± 0.8 | 24.7 ± 0.8 |
| C=C(CC(=O)Cl)C(C=O)CCF | 62.4 ± 0.8 | -24.6 ± 0.8 |

Reactions of C/C=C/[C@H]1[C@H](Cl)C[C@@]1(C)Cl

| product | barrier (kcal/mol) | reaction energy (kcal/mol) |
|---|---|---|
| C=C(Cl)CC(Cl)/C=C/CC | 55.9 ± 0.7 | 2.0 ± 0.7 |
| C/C=C/[C@@H]1C(C)=C[C@H]1Cl.Cl | 58.7 ± 0.7 | 22.8 ± 0.7 |
| C=C/C=C/[C@H](Cl)C[C@@H](C)Cl | 74.5 ± 2.1 | -2.9 ± 0.7 |

Reactions of C=CC#COCC(=C)Cl

| product | barrier (kcal/mol) | reaction energy (kcal/mol) |
|---|---|---|
| C=CC(=C=O)CC(=C)Cl | 18.2 ± 0.7 | -42.0 ± 0.7 |
| C=C(Cl)C1OC1=C=CC | 72.2 ± 0.6 | 3.1 ± 0.6 |
| C=C=COC#CC=C.Cl | 80.1 ± 0.6 | 32.1 ± 0.6 |